Isomers by computed energy, kJ/mol (electronic energies, gas phase; best shapes found; machine-learned potential, ±3 kJ/mol)

| isomer | energy |
|---|---|
| C/C=C\C1=CC(NO)C(C)=C1 | 0 |
| CC#CC(=C\CC)/C=C/NO | 99 |
| C/C=C1/C(=C/NO)/C1=C/CC | 204 |

---

| isomer | energy |
|---|---|
| C=C1CC(ON)=CC1C | 0 |
| C[C@@]12C=C(ON)C[C@@H]1C2 | 24 |
| C=C1CC([NH2+][O-])=CC1C | 92 |
| C[C@@H]1[C@@H]2C(ON)=C[C@]12C | 163 |

---

| isomer | energy |
|---|---|
| C/C=N/C=C(/O)C(O)CC | 0 |
| [C-]#[N+][C@@H](C)[C@@H](O)[C@H](O)CC | 21 |
| CC[C@@H](O)[C@@]1(O)C=N[C@H]1C | 50 |
| CC[C@@H](O)[C@@]12O[C@@H]1N[C@H]2C | 110 |

---

| isomer | energy |
|---|---|
| CN(C)OCCC=O | 0 |
| CON(C)CCC=O | 0 |
| C[N+](C)([O-])CCC=O | 40 |
| C[N+](C)(O)C/C=C\[O-] | 84 |

---

| isomer | energy |
|---|---|
| NCCC1OBN=C(N)O1 | 0 |
| NCCC1=[O+][BH2-]N=C(N)O1 | 140 |
| NC1=N[BH2-]O/C(=C\C[NH3+])O1 | 224 |

---

| isomer | energy |
|---|---|
| CC(Cl)/N=C1/CSS1 | 0 |
| C/C=N/C(=S)C(S)Cl | 28 |
| C/C=N/C(=C/S)SCl | 50 |
| C[C@@H]1N=C(SCl)[C@H]1S | 79 |